Calculated start, saddle point and product (electronic energies, gas phase; ±1.8 kJ/mol)

CCP(Cl)SN → C/C=P\SN.Cl (loss of hydrogen chloride)

Start (Å)
C -0.475 -1.717 -0.697
C -0.760 -1.053 0.644
P 0.269 0.392 1.140
Cl 2.143 -0.515 1.052
S 0.138 1.452 -0.660
N 0.684 2.972 -0.084
H -1.103 -2.598 -0.821
H -0.676 -1.042 -1.527
H 0.565 -2.030 -0.759
H -0.635 -1.767 1.460
H -1.790 -0.690 0.695
H -0.037 3.669 -0.209
H 1.513 3.251 -0.588

Saddle point (Å), 234 kJ/mol above the start
C -1.086 -1.439 -0.713
C -0.931 -0.824 0.659
P -0.373 0.761 1.030
Cl 1.953 -1.042 1.388
S 0.284 1.408 -0.775
N 1.260 2.694 -0.212
H -1.237 -2.512 -0.625
H -1.936 -1.018 -1.251
H -0.188 -1.275 -1.309
H 0.290 -1.115 1.053
H -1.569 -1.212 1.448
H 1.134 3.496 -0.816
H 2.231 2.405 -0.227

Product (Å), 136 kJ/mol from the start
C -1.117 -1.424 -0.645
C -1.207 -0.629 0.622
P -0.625 0.894 0.987
Cl 2.185 -1.888 1.002
S 0.312 1.454 -0.800
N 1.167 2.811 -0.184
H -1.101 -2.493 -0.431
H -1.981 -1.228 -1.283
H -0.222 -1.173 -1.214
H 1.102 -1.206 1.134
H -1.771 -1.069 1.439
H 0.930 3.631 -0.724
H 2.161 2.644 -0.255

Changing bonds at start, saddle and product (Å; atoms numbered as listed): C2-H10 1.09, 1.32, 2.43; P3-Cl4 2.08, 2.96, 3.95; Cl4-H10 3.08, 1.70, 1.29